Computed reactions, easiest found (electronic energies, gas phase; products apart, ions in contact; closed-shell steps only; from a machine-learned potential, ±0.7 kcal/mol)

Start: CC(C)(C)N(C#[S+])CCl
* CC1(C)CC(S)=[N+]1CCl, ΔE -11 kcal/mol, activation energy 60 kcal/mol
* CC(=S)[N+](CCl)=C(C)C, ΔE -5 kcal/mol, activation energy 61 kcal/mol  ([1,3] shift of a group)
* C.CC(C)=[N+]1C(=S)C1Cl, ΔE 40 kcal/mol, activation energy 102 kcal/mol  (loss of methane)
* CN(C#[S+])C(C)(C)CCl, ΔE -4 kcal/mol, activation energy 107 kcal/mol


Start: C=C[C@@H](O)[C@@H](P)OC(C)C
* C/C=C/O.CC(C)OC=P, ΔE 14 kcal/mol, activation energy 47 kcal/mol
* C=C/C=C\OC(C)C.OP, ΔE 4 kcal/mol, activation energy 65 kcal/mol
* C=C/C(O)=C\P.CC(C)O, ΔE 8 kcal/mol, activation energy 70 kcal/mol
* C=C/C=C(\P)OC(C)C.O, ΔE 6 kcal/mol, activation energy 73 kcal/mol  (loss of water)
* CC(C)O[C@H](P)[C@@H]1O[C@@H]1C, ΔE 10 kcal/mol, activation energy 75 kcal/mol
* C=C=CC(P)OC(C)C.O, ΔE 25 kcal/mol, activation energy 85 kcal/mol  (loss of water)